Calculated reactions (electronic energies, gas phase; products apart; closed-shell steps only; machine-learned potential, ±0.8 kcal/mol)

C/[CH:1]=[N:2]/[NH:3]C>>C[C:1]#[N:2].C[NH2:3]
broken C1–H4, N2–N3; formed N3–H4
energy change -16 kcal/mol; barrier 57 kcal/mol

* * *

C1[SiH2]C2S[C:3](=[CH:4]1)N=[C:2]=C2[CH3:1]>>C1[SiH2][C@H]2S[C@@:3]3(N=[C:2]3C2=[CH2:1])[CH2:4]1
broken C1–H5; formed C2–C3, C4–H5
energy change -8 kcal/mol; barrier 43 kcal/mol

C[C:1]1=[C:2]=N[C:3]2=[CH:4]C[SiH2:5]C1S2>>C[C@:1]12[C@@H]3S[C@@:3]4(N=[C:2]14)[CH2:4]C[Si@@H:5]32
broken Si5–H6; formed C1–Si5, C2–C3, C4–H6
energy change -4 kcal/mol; barrier 63 kcal/mol

CC1=[C:1]=NC2=[CH:2]C[SiH2:3][CH:4]1[S:5]2>>CC1=[CH:4][Si@H:3]2C[C@H:2]2C(=[S:5])N=[CH:1]1
broken Si3–H6, C4–S5; formed C1–H6, C2–Si3
energy change -38 kcal/mol; barrier 67 kcal/mol

* * *

CC#C[C@@:1]([C@](C)(S)CC)([CH3:2])[Cl:3]>>CC#C[C:1](C(C)(S)CC)=[CH2:2].[ClH:3]
broken C1–Cl3, C2–H4; formed Cl3–H4
energy change +15 kcal/mol; barrier 44 kcal/mol

CC[C@](C)([C@@](C)([C:2]#[C:1]C)[Cl:3])[SH:4]>>CC[C@]1(C)[C@@]2(C)[C-:2]([C@H:1](C)[S:4]1)[Cl+:3]2
broken S4–H5; formed C1–S4, C1–H5, C2–Cl3
energy change +36 kcal/mol; barrier 59 kcal/mol

C[C:1]#C[C@@:2](C)(Cl)[C@:3](C)(S)[CH2:4]C>>C/[C:3](S)=[CH:4]\C.C[CH:1]=C=[C:2](C)Cl
broken C2–C3, C4–H5; formed C1–H5
energy change +23 kcal/mol; barrier 62 kcal/mol

CC[C@@:3](S)([C@:2](C)(Cl)C#[C:1]C)[CH3:4]>>CC[C:3](S)=[CH2:4].C[CH:1]=C=[C:2](C)Cl
broken C2–C3, C4–H5; formed C1–H5
energy change +24 kcal/mol; barrier 66 kcal/mol

CC#C[C@@](C)(Cl)[C@:1](C)([SH:2])[CH2:3]C>>CC#CC(C)(Cl)/[C:1](C)=[CH:3]/C.[SH2:2]
broken C1–S2, C3–H4; formed S2–H4
energy change +19 kcal/mol; barrier 66 kcal/mol

CC#C[C@@:1](C)(Cl)[C@@:2](C)(CC)[SH:3]>>CC#C[CH:1](C)Cl.CC[C:2](C)=[S:3]
broken C1–C2, S3–H4; formed C1–H4
energy change +19 kcal/mol; barrier 79 kcal/mol

* * *

CC[C@H](C)[C@@:2](C)(C=[CH2:1])[CH2:3][CH3:4]>>CCC(C)/[C:2](C)=C/[CH3:1].[CH2:3]=[CH2:4]
broken C2–C3, C4–H5; formed C1–H5
energy change +20 kcal/mol; barrier 57 kcal/mol

CC[C@:2](C)(C=[CH2:1])[C@H:3](CC)[CH3:4]>>CC/[C:2](C)=C/[CH3:1].CC[CH:3]=[CH2:4]
broken C2–C3, C4–H5; formed C1–H5
energy change +19 kcal/mol; barrier 64 kcal/mol

CC[C@@](C)([C@@H](C)[CH2:3]C)[CH:2]=[CH2:1]>>CC[C@@]1(C)[C@@H](C)[C@@H:3](C)[C@@H:2]1[CH3:1]
broken C3–H4; formed C1–H4, C2–C3
energy change -4 kcal/mol; barrier 95 kcal/mol

CC[C@@H]([C@](C)(CC)[CH:2]=[CH2:1])[CH3:3]>>CC[C@H]1[C@](C)(CC)[CH2:2][CH2:1][CH2:3]1
broken C3–H4; formed C1–C3, C2–H4
energy change -19 kcal/mol; barrier 106 kcal/mol

C=[CH:1][C@@:2](CC)([C@@H](C)CC)[CH3:3]>>C=[CH2:1].CCC(C)[C:2](CC)=[CH2:3]
broken C1–C2, C3–H4; formed C1–H4
energy change +21 kcal/mol; barrier 113 kcal/mol